Isomers by computed energy, kcal/mol (gas phase, electronic energies; best shapes found; from a machine-learned potential)

| isomer | energy |
|---|---|
| C=C(C)N1C=CC(C)(S)C1 | 0.0 |
| C=C(C)N(C)/C=C\C(C)=S | 13.9 ± 0.7 |
| C[C@]1(S)CN2[C@H]3[C@@H]1C[C@]32C | 17.6 ± 0.7 |
| CC(C)=[N+]1C=CC(C)([S-])C1 | 21.8 ± 0.7 |
| C=C(C)[N+]1=CCC(C)(S)[CH-]1 | 32.8 ± 0.7 |

| isomer | energy |
|---|---|
| COCC(=C=S)SC | 0.0 |
| COCSC#CSC | 12.5 ± 0.6 |
| CO/C=[S+]\[C-]=C\SC | 46.9 ± 0.6 |

| isomer | energy |
|---|---|
| COCCC(=O)OC/C=C/NC(C)=O | 0.0 |
| C=CC(NC(C)=O)OC(=O)CCOC | 2.6 ± 1.0 |
| COCCC(=O)O/C=C/COC(C)=N | 21.5 ± 1.0 |

| isomer | energy |
|---|---|
| C=C(/C=C\NC(C)=O)c1cccs1 | 0.0 |
| C/C([O-])=N/C=C\C(C)=C1/C=CC=[S+]1 | 7.9 ± 0.9 |
| C=C1C=CN(C(C)=O)C12CC=CS2 | 11.3 ± 0.9 |

| isomer | energy |
|---|---|
| CO[C@@]1(N)OC=NO[C@]1(C)S | 0.0 |
| COC(N)(OCN=S)C(C)=O | 5.1 ± 2.1 |
| CO[C@@]1(N)OCN2O[C@]1(C)S2 | 27.3 ± 0.8 |
| COC(=N)C1(C)ON(CO)S1 | 30.1 ± 0.8 |
| [CH]O[C@](N)(OC)[C@]1(C)ONS1 | 96.7 ± 0.8 |

| isomer | energy |
|---|---|
| C=C/C=C/COC(=O)CC(F)F | 0.0 |
| C=CC(C=C)OC(=O)CC(F)F | 5.0 ± 0.8 |
| C=C[C@@H]1O/C(=C\C(F)F)O[C@@H]1C | 13.6 ± 0.8 |

| isomer | energy |
|---|---|
| C[C@H]1C[C@@H](CBr)P(C)S1 | 0.0 |
| CP[C@@]1(CBr)C[C@H](C)S1 | 29.4 ± 0.6 |
| C/P=C(/CBr)CC(C)S | 33.3 ± 0.6 |
| C/P=C(\CBr)CC(C)S | 34.1 ± 0.6 |
| CP/C(=C/Br)CC(C)S | 34.6 ± 0.6 |
| C/C=C/C(S)(CBr)PC | 36.4 ± 0.6 |
| C=CCC(S)(CBr)PC | 38.0 ± 0.6 |

| isomer | energy |
|---|---|
| CC1=CC(=S)CC(C)N1 | 0.0 |
| CCC1N=C(C)CC1=S | 8.4 ± 0.6 |
| C/C=C/C(S)=C/C(C)=N | 20.3 ± 0.6 |
| C/C=C/C(=S)CC(C)=N | 21.2 ± 0.6 |
| CC/C=C1/SC1C(C)=N | 32.5 ± 0.6 |

| isomer | energy |
|---|---|
| C=CCOC(=O)Cc1ccccc1 | 0.0 |
| OC1(Cc2ccccc2)CC=CO1 | 1.9 ± 0.5 |
| C=CCO[C@@H]1C=C2C=CC=C[C@@H]2O1 | 51.3 ± 0.6 |

| isomer | energy |
|---|---|
| CC1CCCOC(=O)C1 | 0.0 |
| C/C=C\OC(=O)CCC | 11.8 ± 0.4 |
| C=CCOC(=O)CCC | 15.0 ± 0.4 |
| CCCC1(O)CC=CO1 | 18.0 ± 0.4 |
| CCC=C1OCCCO1 | 32.3 ± 0.4 |
| C=CCO/C(O)=C/CC | 43.5 ± 0.4 |